Computed reactant, transition state and product (electronic energies, gas phase; ±3 kJ/mol)

N[C@@H]1C=C(CCl)[C@@H](S)C1 → N[C@H]1C[C@@H]2S[C@]2(CCl)C1

19
reactant, positions in Å
N 2.73 0.17 -0.20
C 1.35 0.56 0.08
C 0.59 -0.53 0.78
C -0.67 -0.63 0.34
C -1.76 -1.54 0.79
Cl -1.29 -2.59 2.15
C -0.95 0.40 -0.73
S -2.02 1.74 -0.09
C 0.45 0.85 -1.14
H 3.22 0.92 -0.67
H 2.74 -0.63 -0.82
H 1.40 1.44 0.73
H 1.02 -1.12 1.58
H -2.62 -0.95 1.11
H -2.07 -2.19 -0.02
H -1.53 0.00 -1.56
H -1.29 2.00 1.01
H 0.48 1.89 -1.48
H 0.79 0.21 -1.96

19
transition state, 235 kJ/mol above the reactant
N 2.55 0.05 -0.18
C 1.29 0.74 0.05
C 0.39 -0.09 0.98
C -0.74 -0.53 0.27
C -1.68 -1.63 0.58
Cl -1.46 -2.31 2.20
C -1.00 0.50 -0.76
S -1.87 1.67 0.38
C 0.38 0.98 -1.18
H 3.19 0.64 -0.68
H 2.40 -0.78 -0.74
H 1.54 1.68 0.54
H 0.79 -0.61 1.83
H -2.71 -1.29 0.49
H -1.51 -2.44 -0.13
H -1.68 0.22 -1.56
H -0.43 0.85 1.31
H 0.37 2.01 -1.51
H 0.75 0.35 -2.01

19
product, -21 kJ/mol relative to the reactant
N 2.60 0.52 -0.08
C 1.18 0.79 0.02
C 0.47 -0.26 0.88
C -0.97 -0.24 0.44
C -1.85 -1.42 0.73
Cl -2.09 -1.64 2.48
C -1.03 0.43 -0.89
S -1.78 1.39 0.46
C 0.38 0.80 -1.30
H 3.08 1.29 -0.54
H 2.77 -0.31 -0.63
H 1.07 1.76 0.50
H 0.88 -1.25 0.65
H -2.83 -1.29 0.29
H -1.39 -2.33 0.36
H -1.74 0.08 -1.64
H 0.60 -0.09 1.95
H 0.44 1.74 -1.83
H 0.76 0.01 -1.95

Bond lengths, start to saddle to product (Å; atoms in order): S8–H17 1.34, 1.90, 3.17; C3–H17 3.15, 1.29, 1.09; C4–S8 2.76, 2.48, 1.82


CN[C@@H]1[C@@H](C)[C@@H]1COC → C=CC(CNC)COC

24
reactant, positions in Å
C -2.25 1.46 1.03
N -1.22 0.45 0.84
C -0.02 1.01 0.29
C 0.14 1.01 -1.20
C 0.80 2.16 -1.91
C 0.96 0.07 -0.36
C 0.67 -1.40 -0.36
O 0.99 -1.92 0.92
C 0.79 -3.31 0.97
H -1.92 2.31 1.64
H -3.12 1.01 1.50
H -2.55 1.84 0.05
H -1.00 -0.01 1.71
H 0.42 1.86 0.81
H -0.69 0.54 -1.73
H 1.59 2.58 -1.28
H 0.09 2.95 -2.13
H 1.26 1.84 -2.84
H 2.00 0.32 -0.24
H 1.27 -1.91 -1.12
H -0.39 -1.57 -0.58
H 1.38 -3.82 0.21
H -0.27 -3.56 0.81
H 1.09 -3.65 1.95

24
transition state, 273 kJ/mol above the reactant
C -1.44 1.49 2.02
N -0.45 0.73 1.30
C -0.02 1.12 0.06
C 0.66 0.72 -2.12
C 1.29 1.98 -1.96
C 0.73 0.05 -0.80
C 0.11 -1.33 -0.69
O 0.51 -1.91 0.54
C -0.09 -3.16 0.74
H -1.03 2.41 2.45
H -1.86 0.88 2.83
H -2.25 1.76 1.34
H 0.18 0.16 1.83
H -0.83 1.60 -0.51
H -0.23 0.59 -2.73
H 0.86 2.20 -0.74
H 1.08 2.78 -2.66
H 2.34 1.94 -1.67
H 1.76 -0.03 -0.45
H 0.44 -1.97 -1.52
H -0.99 -1.26 -0.72
H 0.16 -3.86 -0.07
H -1.18 -3.07 0.80
H 0.28 -3.56 1.68

24
product, -2 kJ/mol relative to the reactant
C -1.47 1.36 2.32
N -0.82 0.47 1.37
C -0.39 1.17 0.18
C 0.64 0.97 -2.05
C 1.72 1.59 -2.54
C 0.57 0.35 -0.69
C 0.15 -1.11 -0.77
O 0.66 -1.78 0.36
C 0.09 -3.06 0.51
H -0.85 2.21 2.62
H -1.77 0.80 3.20
H -2.38 1.76 1.86
H -0.03 0.00 1.80
H -1.28 1.42 -0.41
H -0.26 0.91 -2.66
H 0.11 2.13 0.41
H 1.71 2.03 -3.53
H 2.63 1.66 -1.97
H 1.56 0.36 -0.25
H 0.54 -1.58 -1.68
H -0.95 -1.20 -0.79
H 0.27 -3.68 -0.37
H -0.99 -2.99 0.68
H 0.56 -3.53 1.37

Changing bonds at start, saddle and product (Å; atoms numbered as listed): C3–C4 1.50, 2.32, 2.47; C5–H16 1.09, 1.31, 3.41; C3–H16 2.74, 1.61, 1.10